Easiest reactions found, calculated (gas phase, electronic energies; reactants and products apart; from a machine-learned potential, ±3 kJ/mol)

reaction, barrier, reaction energy (kJ/mol)
CNC1N=N1.NCCC(N)=O>>CN(C(=O)CCN)C1N=N1.N  199  -3